[1,3] hydrogen shift, calculated (gas phase, no zero-point energy; closed-shell steps only)

(barrier, reaction energy; kcal/mol)
- B[C@H]1C(=O)C[C@H]1C → BC1=C(O)CC1C: 60.4 ± 0.5, 2.1 ± 0.5
- C/N=C/C(C)C(C)=N → C=C(N)C(C)/C=N/C: 68.7 ± 0.6, 3.0 ± 0.6
- C[C@H](O)C#C[C@](C)(S)/C=C/S → C[C@H](O)C#C[C@](C)(S)CC=S: 60.3 ± 0.8, -0.8 ± 0.8
- CP/C=C/C(O)=S → CP/C=C/C(=O)S: 29.7 ± 0.5, -0.6 ± 0.5
- CC(CN=O)=C(O)O → CC(/C=N/O)=C(O)O: 57.0 ± 0.6, -23.9 ± 0.6
- CSC/C(O)=C/OC(F)(F)F → CSCC(=O)COC(F)(F)F: 70.5 ± 0.8, -7.0 ± 0.8
- C=C(O)N(CC)C(C)(C)C → C=C([O-])[NH+](CC)C(C)(C)C: 32.4 ± 0.7, 9.9 ± 0.7
- COC(=O)/C=C(\O)C[Si](C)(C)C → COC(O)=C=C(O)C[Si](C)(C)C: 81.0 ± 0.8, 52.7 ± 0.8
- CC1NC=NC1=S → Cc1[nH]cnc1S: 54.0 ± 0.5, -9.5 ± 0.5
- C=C(O)CCl → C/C(O)=C/Cl: 74.1 ± 0.4, -4.4 ± 0.3
- CC/C(O)=C\F → CCC(=O)CF: 56.4 ± 0.4, -13.5 ± 0.4
- CC(=O)C/C=C(/C)O → CC(=O)CCC(C)=O: 63.6 ± 0.3, -8.8 ± 0.3
- CC(=O)/C=C(\O)CCCl → CC(O)=C=C(O)CCCl: 78.0 ± 0.6, 37.4 ± 0.6
- COC[C@H](Cl)[C@H](C)CC=O → COC[C@H](Cl)[C@H](C)/C=C/O: 70.9 ± 0.7, 8.0 ± 0.7
- O=C(O)C1OCCS1 → OC(O)=C1OCCS1: 75.3 ± 0.6, 25.9 ± 0.6